Computed reactions, easiest found (gas phase, electronic energies; reactants and products apart; closed-shell steps only; ±0.6 kcal/mol)

O=CON=S.OC(S)NS
1. O=CO.S=NOC(S)NS; activation energy 24.0 kcal/mol, reaction energy -10.9 kcal/mol
2. O=CONSOC(S)NS; activation energy 36.5 kcal/mol, reaction energy -16.3 kcal/mol  (addition)

---

C=COC(O)CCS
1. CC=O.O=CCCS; activation energy 33.9 kcal/mol, reaction energy 0.8 kcal/mol  (loss of acetaldehyde)
2. CC=O.O/C=C/CS; activation energy 46.4 kcal/mol, reaction energy 9.3 kcal/mol  (loss of acetaldehyde)
3. C=CO.O=CCCS; activation energy 47.8 kcal/mol, reaction energy 10.0 kcal/mol
4. C=CO.O/C=C/CS; activation energy 65.1 kcal/mol, reaction energy 18.6 kcal/mol
5. C=CO/C=C/CS.O; activation energy 71.8 kcal/mol, reaction energy 18.0 kcal/mol  (loss of water)
6. C=COC(O)C=C.S; activation energy 76.4 kcal/mol, reaction energy 22.2 kcal/mol  (loss of hydrogen sulfide)
7. C=COC=O.CCS; activation energy 91.4 kcal/mol, reaction energy 5.0 kcal/mol

---

C[C@H]1SC[C@H]2C[C@]1(C)[C@@H](O)S2
1. C[C@H]1SC[C@H](S)C[C@]1(C)C=O; activation energy 53.1 kcal/mol, reaction energy 10.1 kcal/mol
2. C[C@H]1SC[C@H](SC=O)C[C@H]1C; activation energy 94.3 kcal/mol, reaction energy 2.4 kcal/mol

---

C/N=C(/F)CNC
1. C=C(F)NC.C=N; activation energy 63.7 kcal/mol, reaction energy 20.1 kcal/mol
2. CNC1(F)CN1C; activation energy 69.8 kcal/mol, reaction energy 13.8 kcal/mol

---

C=CONC(C)(C)O
1. C=CON.CC(C)=O; activation energy 46.6 kcal/mol, reaction energy 14.2 kcal/mol  (loss of acetone)
2. CC1ONC(C)(C)O1; activation energy 52.4 kcal/mol, reaction energy -14.8 kcal/mol
3. C=CON=C(C)C.O; activation energy 55.8 kcal/mol, reaction energy 4.6 kcal/mol  (loss of water)
4. C=CONC(=C)C.O; activation energy 60.4 kcal/mol, reaction energy 19.2 kcal/mol  (loss of water)
5. CC1(C)NOCCO1; activation energy 82.8 kcal/mol, reaction energy -5.6 kcal/mol

---

NC1(N)CC1F
1. C=CC(=N)N.F; activation energy 26.7 kcal/mol, reaction energy -13.1 kcal/mol  (loss of hydrogen fluoride)
2. N=C(N)CCF; activation energy 44.7 kcal/mol, reaction energy -25.3 kcal/mol
3. N.N=C1CC1F; activation energy 61.2 kcal/mol, reaction energy 29.0 kcal/mol  (loss of ammonia)
4. N[C@]1([NH3+])[CH-][C@@H]1F; activation energy 69.7 kcal/mol, reaction energy 62.3 kcal/mol  ([1,3] hydrogen shift)
5. F.NC1(N)C=C1; activation energy 76.0 kcal/mol, reaction energy 32.8 kcal/mol  (loss of hydrogen fluoride)

---

C/N=C/C(O)C(C)=N
1. C/N=C/[C@H]1O[C@@]1(C)N; activation energy 72.0 kcal/mol, reaction energy 13.9 kcal/mol
2. C=C(N)C(O)/C=N/C; activation energy 74.4 kcal/mol, reaction energy 2.5 kcal/mol  ([1,3] hydrogen shift)
3. CN=C=CC(C)=N.O; activation energy 86.4 kcal/mol, reaction energy 17.8 kcal/mol  (loss of water)
4. C=NC.CC(=N)C=O; activation energy 100.1 kcal/mol, reaction energy 21.4 kcal/mol
5. C/N=C/C=O.CC=N; activation energy 100.6 kcal/mol, reaction energy 21.1 kcal/mol

---

CC1=C(CO)C(NN)CC1
1. C[C@H]1CC[C@@H]2N(N)[C@]12CO; activation energy 68.8 kcal/mol, reaction energy 8.3 kcal/mol
2. C[C@]12CC[C@H](NN1)[C@H]2CO; activation energy 90.4 kcal/mol, reaction energy -6.5 kcal/mol
3. C/C(=C\CO)CC/C=N/N; activation energy 100.8 kcal/mol, reaction energy 9.6 kcal/mol